Reactions found by calculation (gas phase, electronic energies; products apart; machine-learned potential, ±0.03 eV)

reactant: CC([NH:1]c1ccc(S)s1)=[O:2]
product: C/C(=[N:1]\c1ccc(S)s1)[OH:2]
bonds: broken N1-H3; formed O2-H3
barrier: 1.84 eV
reaction energy: +0.38 eV

reactant: CC(=O)Nc1ccc([SH:2])[s:1]1
product: CC(=O)Nc1ccc([S-:2])[sH+:1]1
bonds: broken S2-H3; formed S1-H3
barrier: 2.66 eV
reaction energy: +1.94 eV

reactant: O=[C:2]([NH:1]c1ccc(S)s1)[CH3:3]
product: O=[C:2]=[CH2:3].Sc1ccc([NH2:1])s1
bonds: broken N1-C2, C3-H4; formed N1-H4
barrier: 3.36 eV
reaction energy: +1.67 eV

reactant: CC(=O)N[c:1]1ccc([SH:2])s1
product: CC(=O)N[CH:1]1C=CC(=[S:2])S1
bonds: broken S2-H3; formed C1-H3
barrier: 3.51 eV
reaction energy: +0.14 eV

reactant: CC(=O)[NH:2]c1ccc(S)[s:1]1
product: C/C([O-])=[N:2]/c1ccc(S)[sH+:1]1
bonds: broken N2-H3; formed S1-H3
barrier: 3.53 eV
reaction energy: +2.56 eV

reactant: O=[C:2]([NH:1]c1ccc(S)s1)[CH3:3]
product: O=[C:2]=[N:1]c1ccc(S)s1.[CH4:3]
bonds: broken N1-H4, C2-C3; formed C3-H4
barrier: 3.61 eV
reaction energy: +0.68 eV